Computed reactions and their energies (electronic energies, gas phase; relative to separate molecules; machine-learned potential, ±0.03 eV)

reactant: C=C(C)CC(=O)OP(=O)(O)O.C=[N+]=[N-]
product: C=C(C)CC1(OP(=O)(O)O)CN=NO1
reaction energy: 0.06 eV

reactant: C=C(C)CC(=O)OP(=O)(O)O.C=[N+]=[N-]
product: CC1(CC(=O)OP(=O)(O)O)CN=NC1
reaction energy: -1.65 eV

reactant: C=[N+]=[N-].CC(=O)OP(=O)(O)O
product: CC1(OP(=O)(O)O)CN=NO1
reaction energy: 0.04 eV

reactant: C=[N+]=[N-].CC(=O)OP(=O)(O)O
product: CC1(OP(=O)(O)O)N=NCO1
reaction energy: -0.51 eV

reactant: C=[N+]=[N-].CC(=O)OP(=O)(O)O
product: CC(=O)OP1(O)(O)N=NCO1
reaction energy: -0.03 eV

reactant: C=[N+]=[N-].CC(=O)OP(=O)(O)O
product: C#[N+][N-]C(C)(O)OP(=O)(O)O
reaction energy: 0.66 eV

reactant: C=[O+][O-].O=C(Cc1ccco1)OP(=O)(O)O
product: O=C(Cc1ccco1)OOCOP(=O)(O)O
reaction energy: -2.38 eV

reactant: CC(=O)OP(=O)(O)O.O=CO
product: CC(=O)OP(=O)(O)OC(O)O
reaction energy: -0.05 eV

reactant: CC(=O)OP(=O)(O)O.O=CO
product: CC(O)(OC=O)OP(=O)(O)O
reaction energy: -0.12 eV

reactant: CC(=O)OP(=O)(O)O.O=CO
product: C=C(OC(O)O)OP(=O)(O)O
reaction energy: 1.20 eV